Computed activation energies (gas phase, electronic energies; ±0.013 eV)

**[BH3-][NH2+]CN**

| product | barrier (eV) | kind |
|---|---|---|
| BNCN.[H][H] | 1.84 | loss of hydrogen |
| [BH3-]NC[NH3+] | 1.90 | [1,3] hydrogen shift |
| [BH3-][NH2+]C=N.[H][H] | 4.80 | loss of hydrogen |